Lowest calculated barriers found (electronic energies, gas phase; reactants and products apart)

Start: C#CCC=C=O.O=[N+]([O-])O

| product | barrier (kJ/mol) | reaction energy (kJ/mol) | kind |
|---|---|---|---|
| C=C(CC=C=O)O[N+](=O)[O-] | 108 ± 3 | -122 ± 3 | addition |
| O=C=CCC1=CON(O)O1 | 136 ± 3 | -88 ± 3 | [3+2] cycloaddition |
| C#CCC1ON(O)OC1=O | 143 ± 3 | -108 ± 3 | [3+2] cycloaddition |

Start: C=CC=C.COC/C=C/N(C)C

| product | barrier (kJ/mol) | reaction energy (kJ/mol) | kind |
|---|---|---|---|
| COC[C@H]1CC=CC[C@@H]1N(C)C | 101 ± 4 | -159 ± 4 | [4+2] cycloaddition |

Start: C=C(CCC=S)C(O)CC

| product | barrier (kJ/mol) | reaction energy (kJ/mol) | kind |
|---|---|---|---|
| C=CSCC(=C)C(O)CC | 138 ± 3 | 9 ± 3 | [3,3] sigmatropic shift |
| CCC(O)C1=CCCSC1 | 216 ± 3 | -85 ± 3 |  |
| C=C1CCCSOC1CC | 234 ± 3 | -17 ± 3 |  |
| CC/C(O)=C1/CCC(S)C1 | 361 ± 3 | -90 ± 3 |  |

Start: CN(C)/C=C\OC(F)(F)F.O=[O+][O-]

| product | barrier (kJ/mol) | reaction energy (kJ/mol) | kind |
|---|---|---|---|
| CN(C)[C@H]1OOO[C@H]1OC(F)(F)F | -2 ± 4 | -241 ± 4 | [3+2] cycloaddition |

Start: CC1=C(O)SC1.S=C1CC2NN12

| product | barrier (kJ/mol) | reaction energy (kJ/mol) | kind |
|---|---|---|---|
| C[C@]1(N[C@@H]2CC(S)=N2)CSC1=O | 84 ± 9 | -324 ± 4 |  |

Start: C#C/C=C/N(C)C.CO.O

| product | barrier (kJ/mol) | reaction energy (kJ/mol) | kind |
|---|---|---|---|
| C=C=CC(O)N(C)C.CO | 108 ± 3 | -34 ± 3 |  |